Computed reactions, easiest found (electronic energies, gas phase; reactants and products apart; closed-shell steps only)

Start: CC(C)=C(C#N)ON
  CC(C)=C=C=N.N=O   barrier 286 ± 2 kJ/mol   energy change 260 ± 2 kJ/mol
  CC(C)=C1ONC1=N   barrier 375 ± 2 kJ/mol   energy change 52 ± 2 kJ/mol

* * *

Start: CC#CCO[N+](=O)[O-]
  C=C=C(C)O[N+](=O)[O-]   barrier 169 ± 2 kJ/mol   energy change 8 ± 2 kJ/mol  ([3,3] sigmatropic shift)
  CC#CC=O.O=NO   barrier 184 ± 2 kJ/mol   energy change -79 ± 2 kJ/mol

* * *

Start: NC1(CO)OCP1
  C=P.NC(=O)CO   barrier 112 ± 2 kJ/mol   energy change -35 ± 2 kJ/mol  (retro-[2+2] cycloaddition)
  C=O.NC(=P)CO   barrier 121 ± 2 kJ/mol   energy change 44 ± 2 kJ/mol  (retro-[2+2] cycloaddition)
  N/C(CO)=P/CO   barrier 234 ± 2 kJ/mol   energy change -24 ± 2 kJ/mol
  N=C(CO)PCO   barrier 234 ± 2 kJ/mol   energy change -15 ± 2 kJ/mol
  NC1(O)COCP1   barrier 262 ± 2 kJ/mol   energy change -57 ± 2 kJ/mol

* * *

Start: CC1(CP)CC1.NC1=CCOC1
  CC1(CP[C@H]2COC[C@@H]2N)CC1   barrier 310 ± 4 kJ/mol   energy change -90 ± 4 kJ/mol  (addition)

* * *

Start: CC(C)(F)C([SiH3])NS
  CC(C)=CNS.F[SiH3]   barrier 114 ± 2 kJ/mol   energy change -80 ± 2 kJ/mol
  CC(C)=C([SiH3])NS.F   barrier 247 ± 2 kJ/mol   energy change 54 ± 3 kJ/mol  (loss of hydrogen fluoride)
  CC(C)(F)C=N.[SiH3]S   barrier 250 ± 2 kJ/mol   energy change -47 ± 2 kJ/mol

* * *

Start: CC(C#N)C(N)=O
  CC(C#N)C(=N)O   barrier 199 ± 2 kJ/mol   energy change 53 ± 2 kJ/mol  ([1,3] hydrogen shift)
  C/C(C#N)=C(/N)O   barrier 258 ± 2 kJ/mol   energy change 67 ± 2 kJ/mol  ([1,3] hydrogen shift)
  CC=C=N.N=C=O   barrier 263 ± 2 kJ/mol   energy change 178 ± 2 kJ/mol  (loss of isocyanic acid)
  C/C(C#N)=C(/[NH3+])[O-]   barrier 299 ± 2 kJ/mol   energy change 135 ± 2 kJ/mol  ([1,3] hydrogen shift)
  CC(=C=N)C(N)=O   barrier 360 ± 2 kJ/mol   energy change 92 ± 2 kJ/mol
  CCC#N.N=C=O   barrier 364 ± 2 kJ/mol   energy change 63 ± 2 kJ/mol  (loss of isocyanic acid)

* * *

Start: CC#CC(C=N)NC
  C=N.CC=C=CC=N   barrier 208 ± 2 kJ/mol   energy change 58 ± 2 kJ/mol
  C=C=C1[C@H](N)[C@H]1NC   barrier 232 ± 2 kJ/mol   energy change 97 ± 2 kJ/mol
  CC#C[C@H]1[C@H](N)N1C   barrier 259 ± 9 kJ/mol   energy change 44 ± 2 kJ/mol
  CC#C/C(=C\N)NC   barrier 276 ± 2 kJ/mol   energy change -20 ± 2 kJ/mol  ([1,3] hydrogen shift)
  C#CC.C/N=C/C=N   barrier 316 ± 2 kJ/mol   energy change 68 ± 2 kJ/mol

* * *

Start: O=C1SC(=S)C2SCC=C12
  O=C1S[C@]2(S)[C@H]3SC=C[C@]132   barrier 202 ± 3 kJ/mol   energy change 102 ± 3 kJ/mol
  O=C=C1[C@H]2SC[C@@H]1SC2=S   barrier 226 ± 3 kJ/mol   energy change 61 ± 3 kJ/mol  ([3,3] sigmatropic shift)
  O=C1SC(=S)C=C1CC=S   barrier 241 ± 3 kJ/mol   energy change 29 ± 3 kJ/mol
  O=C(S)C1=CCSC1=C=S   barrier 267 ± 3 kJ/mol   energy change 86 ± 3 kJ/mol
  O=C(SC=S)c1ccsc1   barrier 271 ± 3 kJ/mol   energy change -11 ± 3 kJ/mol